Calculated reactions, lowest barriers found (gas phase, electronic energies; reactants and products apart; closed-shell steps only)

reaction, reaction energy, barrier (kcal/mol)
CC(O)PN.O1[C@H]2[SiH2][C@@H]12 >> C[C@H](O[SiH2][C@@H]1[CH-][OH+]1)PN  -12.6 ± 0.6  8.1 ± 0.7
CC(O)PN.O1[C@H]2[SiH2][C@@H]12 >> CC(O)[PH](=[NH2+])[SiH2]/C=C/[O-]  -52.4 ± 0.6  26.8 ± 0.6
C=NC(Br)O/C(O)=C/C >> CC(C/N=C\Br)C(=O)O  -39.6 ± 0.6  19.9 ± 0.6
C=NC(Br)O/C(O)=C/C >> C[C@H]1CN[C@H](Br)OC1=O  -40.5 ± 0.6  27.7 ± 0.7
C=NC(Br)O/C(O)=C/C >> C=NC(O)Br.CC=C=O  11.2 ± 0.6  50.4 ± 0.7
C/C(O)=C\Br.CC(Cl)CBr >> Br.C/C(=C\Br)OCC(C)Cl  5.1 ± 0.7  56.3 ± 0.7
C/C(O)=C\Br.CC(Cl)CBr >> CC(=O)[C@H](Br)[C@H](C)CBr.Cl  -16.3 ± 0.7  57.8 ± 0.7
C/C(O)=C\Br.CC(Cl)CBr >> C[C@H](O)[C@H](Br)[C@](C)(Cl)CBr  -16.4 ± 0.7  88.3 ± 0.8
CN1CCC1O/C=N\CF >> CN1CCC1.O=C/N=C\F  11.5 ± 0.7  43.3 ± 0.7
CP1N=CC(C)(SN)C1(C)C >> C.CC12C=NP(NS1)C2(C)C  -1.9 ± 0.8  68.7 ± 0.8
CCBN(C=N)CC >> BN(C=N)CC.C=C  31.9 ± 0.6  47.7 ± 0.6
CCBN(C=N)CC >> C=C.CCB/N=C\N  27.9 ± 0.6  63.4 ± 0.6
CCBN(C=N)CC >> C=C.CCB/N=C/N  29.0 ± 0.6  72.2 ± 0.6
CCBN(C=N)CC >> C#N.CCBNCC  12.7 ± 0.6  80.7 ± 0.6
CCBN(C=N)CC >> C=C.CCBNC=N  19.0 ± 0.6  96.0 ± 0.6
CCBN(C=N)CC >> C/C=N\BCC.C=N  35.4 ± 0.6  105.5 ± 0.6
C[Si@H](O)[C@H]1C[C@@](O)(F)C1=O >> C[Si@H](O)[C@H]1CC(=O)C1=O.F  10.2 ± 0.7  42.2 ± 0.7
C[Si@H](O)[C@H]1C[C@@](O)(F)C1=O >> C/[Si](O)=C/CC(O)(F)C=O  19.1 ± 0.7  47.2 ± 0.7
C[Si@H](O)[C@H]1C[C@@](O)(F)C1=O >> C[Si@H](O)[C@H]1C=C(O)C1=O.F  19.2 ± 0.7  63.1 ± 0.7
C[Si@H](O)[C@H]1C[C@@](O)(F)C1=O >> C.O=[SiH][C@H]1C[C@@](O)(F)C1=O  46.6 ± 0.7  69.8 ± 0.7
C[Si@H](O)[C@H]1C[C@@](O)(F)C1=O >> C[C@@H](C(=O)C(=O)F)[Si@H](C)O  -16.4 ± 0.7  75.2 ± 0.7
C/N=C(/C)C1=CCCO1 >> C=N/C(C)=C1\CCCO1  2.4 ± 0.6  37.2 ± 0.7
C/N=C(/C)C1=CCCO1 >> C/N=C(/C)[C-]1CCC=[O+]1  40.6 ± 2.1  66.4 ± 0.7
C/N=C(/C)C1=CCCO1 >> C/C=C\C(=O)/C(C)=N\C  -0.1 ± 0.6  66.7 ± 0.6
C/N=C(/C)C1=CCCO1 >> C=NC(C)=C=CCCO  26.1 ± 0.6  76.3 ± 0.6
C/N=C(/C)C1=CCCO1 >> C/N=C(/C)[C-]1C=CC[OH+]1  68.8 ± 0.6  80.8 ± 0.6